Calculated barriers for different R in [R]CO[N+](=O)[O-] with hydrogen cyanide ([3+2] cycloaddition) (electronic energies, gas phase; relative to separate molecules; closed-shell steps only; lowest routes found; machine-learned potential, ±0.7 kcal/mol)

R = isopropenyl: C#N.C=C(C)CO[N+](=O)[O-] → C=C(C)CON1OC=NO1

R,barrier relative to R = H / kcal/mol,reaction energy / kcal/mol
acetyl,2,25
methoxycarbonyl,3,26
H,0,25
isopropenyl,0,25
formyl,1,25
(R = H: 45 kcal/mol)